Lowest calculated barriers found (gas phase, no zero-point energy; relative to separate molecules; products apart, ions in contact; closed-shell steps only)

reaction, barrier, reaction energy (kcal/mol)
C/C(O)=C1/CCC1(C)O >> C=C(O)C1=C(C)CC1.O  64.8 ± 0.5  +15.9 ± 0.4
C/C(O)=C1/CCC1(C)O >> CC1=CC/C1=C(/C)O.O  69.4 ± 0.4  +16.9 ± 0.4
C/C(O)=C1/CCC1(C)O >> CC/C(C(C)=O)=C(/C)O  76.1 ± 0.4  -17.1 ± 0.4
C/C(O)=C1/CCC1(C)O >> C=C=C1CCC1(C)O.O  84.3 ± 0.4  +31.0 ± 0.4
C[C@H](CF)[C@H]1C[C@@H]1N >> C=C(C)[C@H]1C[C@@H]1N.F  61.9 ± 0.6  +9.1 ± 0.6
C[C@H](CF)[C@H]1C[C@@H]1N >> C[C@H](CF)[C-]1C[C@@H]1[NH3+]  71.9 ± 0.6  +68.1 ± 0.6
C[C@H](CF)[C@H]1C[C@@H]1N >> C/C(=C/N)C(C)CF  75.8 ± 2.1  -10.7 ± 0.6
C[C@H](CF)[C@H]1C[C@@H]1N >> C[C@@H](C=N)[C@H](C)CF  86.0 ± 0.6  -12.6 ± 0.6
C[C@H](CF)[C@H]1C[C@@H]1N >> CC[C@H](F)[C@H]1C[C@@H]1N  90.8 ± 0.6  -3.0 ± 0.6
C=C([SiH3])[C@]1(O)O[C@](C)(CC)S1 >> C=C([SiH3])C(=O)O.CCC(C)=S  27.0 ± 0.8  -6.0 ± 0.8
C=C([SiH3])[C@]1(O)O[C@](C)(CC)S1 >> C=C([SiH3])C(O)=S.CCC(C)=O  37.8 ± 0.8  -2.3 ± 0.8
C=C([SiH3])[C@]1(O)O[C@](C)(CC)S1 >> C=C([SiH3])C(=O)SC(C)(O)CC  42.7 ± 0.8  -16.6 ± 0.8
CC[C@H](C)[C@H]1CNNS1 >> CCC(C)C1CNS1=N  51.5 ± 2.1  +17.9 ± 0.7
CC[C@H](C)[C@H]1CNNS1 >> CC[C@H](C)[C@H]1C[NH2+][N-]S1  67.4 ± 0.6  +33.0 ± 0.6
CC[C@H](C)[C@H]1CNNS1 >> CCC(C)C(=S)CNN  72.3 ± 0.6  +4.6 ± 0.7
CC[C@H](C)[C@H]1CNNS1 >> C=C(SNN)C(C)CC  82.0 ± 0.6  +15.0 ± 0.6
CC[C@]1(P)O[C@H]1CO >> CCC(=P)C(O)CO  45.8 ± 0.6  -12.3 ± 0.6
CC[C@]1(P)O[C@H]1CO >> CCC(P)C(=O)CO  51.3 ± 2.1  -26.8 ± 0.6
CC[C@]1(P)O[C@H]1CO >> CC/C(P)=[O+]/[CH-]CO  59.1 ± 2.1  +41.5 ± 0.6
C1=CC(N2NC[SiH2]2)C1 >> C=C/C=C/N1NC[SiH2]1  24.0 ± 0.6  -17.3 ± 0.6
C1=CC(N2NC[SiH2]2)C1 >> C=[NH+]N([SiH2-])C1C=CC1  49.0 ± 0.6  +37.1 ± 0.6
C1=CC(N2NC[SiH2]2)C1 >> NC[SiH2]/N=C1\C=CC1  64.8 ± 0.6  -38.0 ± 0.6
C=C(Br)C(O)F.CS[Si](C)(O)P >> CS[Si@](C)(P)O[C@@](C)(Br)[C@@H](O)F  49.8 ± 0.8  -20.1 ± 0.8
C=C(Br)C(O)F.CS[Si](C)(O)P >> CS[Si@](C)(P)OC[C@@H](Br)[C@@H](O)F  58.3 ± 0.8  -17.7 ± 0.8
C=C(Br)C(O)F.CS[Si](C)(O)P >> CS[Si@](C)(P)OC[C@H](Br)[C@@H](O)F  59.9 ± 0.8  -17.2 ± 0.8
FC#CC[C@]12OCO[C@H]1O2 >> C=O.O=CC(=O)CC#CF  24.8 ± 0.7  +4.6 ± 0.7
FC#CC[C@]12OCO[C@H]1O2 >> FC1=C2C[C@@]23OCO[C@H]3O1  38.6 ± 0.8  -9.8 ± 0.7
FC#CC[C@]12OCO[C@H]1O2 >> OC1OCO/C1=C\C#CF  42.3 ± 0.7  -13.4 ± 0.7
CC(=S)OC(C)(S)C(=O)F >> CC(=O)S.CC(=S)C(=O)F  26.1 ± 0.7  +9.4 ± 0.7
CC(=S)OC(C)(S)C(=O)F >> CC(=O)S[SH+]/C(C)=C(\[O-])F  34.3 ± 0.7  +18.4 ± 0.7
CC(=S)OC(C)(S)C(=O)F >> CC(=O)SC(=O)C(C)=S.F  35.4 ± 0.7  +10.3 ± 0.7
CC(=S)OC(C)(S)C(=O)F >> C=C(S)C(=O)F.CC(=O)S  37.7 ± 0.7  +8.0 ± 0.7
CC(=S)OC(C)(S)C(=O)F >> CC(=O)C(=O)F.CC(=S)S  54.4 ± 0.7  +12.2 ± 0.7
CC(=S)OC(C)(S)C(=O)F >> CC(=S)C(=O)F.CC(O)=S  57.3 ± 0.7  +11.3 ± 0.7
C/C=C/N(O)S.S=C=CC(=S)Br >> CC(/C=[N+](/O)S)C(=S)/C=C(/[S-])Br  10.3 ± 0.9  -4.2 ± 0.8
C/C=C/N(O)S.S=C=CC(=S)Br >> CC/C=[N+](/O)S.S=C=C=C([S-])Br  20.2 ± 0.8  +7.4 ± 0.8
C/C=C/N(O)S.S=C=CC(=S)Br >> C=C[C@H](N(O)S)[C@](S)(Br)C=C=S  34.2 ± 0.9  -8.7 ± 0.8
C/C=C/N(O)S.S=C=CC(=S)Br >> CC(CN(O)S)SC(Br)=C=C=S  35.7 ± 0.8  -8.1 ± 0.8
CBC(=C=O)OC(=O)N=O >> CB1O/C(=N/O)OC1=C=O  62.4 ± 0.9  -51.6 ± 0.7
Cc1nsc(=O)o1 >> CC#[N+][S-].O=C=O  38.5 ± 0.5  +17.6 ± 0.5
Cc1nsc(=O)o1 >> CC(=O)N1SC1=O  54.4 ± 0.5  +33.9 ± 0.5
Cc1nsc(=O)o1 >> CC(=O)N=S.[C-]#[O+]  54.8 ± 0.5  +49.8 ± 2.1
Cc1nsc(=O)o1 >> CN=C=O.O=C=S  63.5 ± 0.5  -1.7 ± 0.5
Cc1nsc(=O)o1 >> C=C1NSC(=O)O1  80.1 ± 0.5  +24.7 ± 0.5